Calculated reactions, lowest barriers found (gas phase, electronic energies; relative to separate molecules; closed-shell steps only; machine-learned potential)

**CC(=N)OC=N.CC(=O)NCF**

| product | barrier (eV) | reaction energy (eV) |
|---|---|---|
| C=C(NCF)OC(N)OC(C)=N | 1.56 ± 0.04 | 0.27 ± 0.04 |


**C=C(/C=C\C)C(=S)CC**

| product | barrier (eV) | reaction energy (eV) |
|---|---|---|
| C=C/C=C(\C)C(=S)CC | 1.57 ± 0.03 | -0.22 ± 0.03 |


**CC1=C(F)CC=CN1**

| product | barrier (eV) | reaction energy (eV) |
|---|---|---|
| CC1=NC[C@@H]2C[C@]12F | 3.07 ± 0.02 | 0.45 ± 0.02 |
| C[C@@H]1N=C[C@H]2C[C@@]12F | 3.08 ± 0.03 | 0.58 ± 0.02 |
| C[C-]1[NH+]=CCC=C1F | 3.54 ± 0.09 | 1.20 ± 0.02 |
| CC1=[NH+][CH-]C=CC1F | 3.76 ± 0.09 | 0.51 ± 0.03 |